Calculated barriers (electronic energies, gas phase; closed-shell steps only; from a machine-learned potential, ±0.6 kcal/mol)

CSC[C:1](C)(C)[CH2:2][NH2:3]>>CSC[CH:1](C)C.[CH2:2]=[NH:3]
broken C1-C2, N3-H4; formed C1-H4
barrier 104 kcal/mol